Calculated start, saddle point and product (gas phase, no zero-point energy; from a machine-learned potential, ±0.7 kcal/mol)

C=CC(N=C)(OC)C(=C)N → C=C[C@@]1(OC)N2CC[C@@]21N

22
reactant, positions in Å
C 0.59 -2.44 -0.29
C 0.92 -1.20 0.02
C -0.03 -0.03 0.05
N -1.37 -0.47 -0.29
C -2.07 0.26 -1.05
O 0.45 1.04 -0.77
C 0.88 0.65 -2.06
C -0.04 0.55 1.47
C -1.02 0.32 2.34
N 1.15 1.22 1.77
H 1.33 -3.23 -0.28
H -0.43 -2.70 -0.54
H 1.94 -0.94 0.29
H -3.08 -0.06 -1.29
H -1.72 1.20 -1.47
H 1.83 0.10 -2.02
H 1.02 1.57 -2.63
H 0.14 0.02 -2.57
H -0.97 0.73 3.34
H -1.87 -0.29 2.07
H 1.11 1.71 2.64
H 1.45 1.82 1.01

22
transition state, 36.0 kcal/mol above the reactant
C 0.95 -2.53 -0.29
C 1.21 -1.24 -0.10
C 0.15 -0.16 -0.10
N -1.13 -0.62 -0.46
C -2.01 0.36 -0.14
O 0.69 0.98 -0.86
C 0.74 0.72 -2.26
C -0.09 0.49 1.25
C -1.44 0.57 1.65
N 0.93 1.07 1.87
H 1.74 -3.26 -0.29
H -0.07 -2.85 -0.47
H 2.22 -0.89 0.07
H -3.06 0.07 -0.13
H -1.86 1.38 -0.49
H 1.48 -0.05 -2.49
H 1.01 1.65 -2.74
H -0.24 0.38 -2.61
H -1.67 1.39 2.33
H -1.95 -0.35 1.90
H 0.84 1.45 2.79
H 1.76 1.28 1.33

22
product, +11.8 kcal/mol relative to the reactant
C 1.54 -2.11 -0.49
C 1.58 -0.78 -0.39
C 0.40 0.09 -0.13
N -0.87 -0.64 0.07
C -1.93 0.41 0.15
O 0.41 1.27 -0.87
C 0.29 1.02 -2.27
C -0.14 0.15 1.23
C -1.28 1.14 1.33
N 0.52 -0.37 2.35
H 2.44 -2.68 -0.66
H 0.60 -2.63 -0.40
H 2.52 -0.24 -0.48
H -2.88 -0.07 0.39
H -2.04 1.00 -0.76
H 1.18 0.52 -2.66
H 0.19 1.99 -2.75
H -0.58 0.40 -2.49
H -1.01 2.18 1.21
H -1.83 1.01 2.26
H -0.12 -0.77 3.01
H 1.22 -1.05 2.10

Changing bonds at start, saddle and product (Å; atoms numbered as listed): N4–C8 2.43, 2.29, 1.59; C5–C9 3.55, 1.89, 1.54